Calculated reactions and barriers (gas phase, electronic energies; relative to separate molecules; products apart, ions in contact; closed-shell steps only)

C1CC1[CH2:1][NH2:2].CN(C)C>>C1CC1[CH:1]=[NH:2].CN(C)C.[H:3][H:4]
broken C1-H3, N2-H4; formed H3-H4
Ea = 280 ± 3 kJ/mol, ΔE = +117 ± 3 kJ/mol

CN(C)[CH3:3].NCC1[CH2:1][CH2:2]1>>CN(C)[CH2:3][CH2:1]C(CN)[CH3:2]
broken C1-C2, C3-H4; formed C1-C3, C2-H4
Ea = 339 ± 9 kJ/mol, ΔE = -126 ± 3 kJ/mol

---

C[N:3](C)C.NC[CH2:1][F:2]>>C[N+:3](C)(C)[CH2:1]CN.[F-:2]
broken C1-F2; formed C1-N3
Ea = 246 ± 3 kJ/mol, ΔE = +43 ± 2 kJ/mol

---

CN(C)C.[CH3:1][NH2:2]>>CN(C)C.[CH2:1]=[NH:2].[H:3][H:4]
broken C1-H3, N2-H4; formed H3-H4
Ea = 295 ± 2 kJ/mol, ΔE = +139 ± 2 kJ/mol

C[N:3](C)[CH3:2].N[CH3:1]>>C[NH:3]C.N[CH2:1][CH3:2]
broken C1-H4, C2-N3; formed C1-C2, H4-N3
Ea = 426 ± 9 kJ/mol, ΔE = -22 ± 2 kJ/mol

---

C=CC[NH2:1].C[P:2](C)C>>C=CC[NH:1][PH:2](C)(C)C
broken N1-H3; formed N1-P2, H3-P2
Ea = 229 ± 2 kJ/mol, ΔE = +97 ± 2 kJ/mol

CP(C)[CH3:3].NC[CH:1]=[CH2:2]>>CP(C)[CH2:3][CH:1](CN)[CH3:2]
broken C3-H4; formed C1-C3, C2-H4
Ea = 363 ± 2 kJ/mol, ΔE = -98 ± 2 kJ/mol

CP(C)[CH3:3].NC[CH:1]=[CH2:2]>>CP(C)[CH2:3][CH2:2][CH2:1]CN
broken C3-H4; formed C1-H4, C2-C3
Ea = 378 ± 3 kJ/mol, ΔE = -93 ± 2 kJ/mol

---

C[P:2](C)[CH3:3].NCCC[OH:1]>>C[P:2](C)[O:1]CCCN.[CH4:3]
broken O1-H4, P2-C3; formed O1-P2, H4-C3
Ea = 322 ± 3 kJ/mol, ΔE = -34 ± 3 kJ/mol

C[P:3](C)[CH3:2].OCCC[NH2:1]>>C[P:3](C)[NH:1]CCCO.[CH4:2]
broken N1-H4, C2-P3; formed N1-P3, H4-C2
Ea = 363 ± 3 kJ/mol, ΔE = -17 ± 3 kJ/mol

---

CC[NH2:1].C[P:3](C)[CH3:2]>>CC[NH:1][P:3](C)C.[CH4:2]
broken N1-H4, C2-P3; formed N1-P3, H4-C2
Ea = 361 ± 2 kJ/mol, ΔE = -28 ± 2 kJ/mol

C[CH2:1]N.C[P:2](C)[CH3:3]>>C[CH:1](N)[P:2](C)C.[CH4:3]
broken C1-H4, P2-C3; formed C1-P2, H4-C3
Ea = 440 ± 3 kJ/mol, ΔE = -9 ± 2 kJ/mol